Calculated relative energies of isomers, kcal/mol (gas phase, no zero-point energy; best shapes found; ±0.5 kcal/mol)

| isomer | energy |
|---|---|
| NC[SiH2]O[SiH](N)CN | 0.0 |
| NCO[SiH](N)[SiH2]CN | 41.4 |
| NC[SiH2][SiH](CN)ON | 103.5 |

| isomer | energy |
|---|---|
| O=C1CCN=C1Cl | 0.0 |
| C=CC(=O)C(=N)Cl | 13.3 |
| [O-]C1=CC[NH+]=C1Cl | 28.6 |